Loss of hydrogen fluoride, calculated (gas phase, electronic energies; products apart; closed-shell steps only; ±3 kJ/mol)

(barrier, reaction energy; kJ/mol)
N=C(F)[C@H]1[C@@H]([SiH3])N=CN[C@@H]1N | F.N#C[C@H]1[C@@H]([SiH3])N=CN[C@@H]1N | 196 | +12
N[C@H](F)[C@H]1SCC1=O | F.N=CC1SCC1=O | 203 | +73
C[C@](F)(C(=O)O)[C@H]1C[C@H]1F | C=C(C(=O)O)[C@H]1C[C@H]1F.F | 251 | +48
C[C@]1(F)S[C@H]2C[C@@H]1CCC2=N | C=C1S[C@H]2C[C@@H]1CCC2=N.F | 227 | +59
CCN(C)C(F)(F)S | CCN(C)C(F)=S.F | 122 | -14
C/C=C(F)/C=C\P | CC=C=CC=P.F | 273 | +95
CC[C@H](C)[C@](C)(F)/C(C)=N/C | CC/C(C)=C(C)/C(C)=N/C.F | 253 | +66
CC1(F)COC1=O | CC1=COC1=O.F | 327 | +104
FCNCCCl | C=NCCCl.F | 189 | +64
CCC(F)(CC)CCCO | CCC(=CCCO)CC.F | 253 | +64
CC=C=C(CC)C(=O)F | CC#CC(=C=O)CC.F | 277 | +131
C[C@](F)(CO)[C@H](S)C=S | C/C(=C/O)C(S)C=S.F | 259 | +54
CN(OO)C(C)(F)S | CC(=S)N(C)OO.F | 139 | +3
C[C@H](F)N1C[C@H]1C | C=CN1CC1C.F | 193 | +88
C=C[C@](Cl)(C#CS)[C@@H](F)CC | C=CC(Cl)(C#CS)/C=C\C.F | 288 | +72
C=C(F)C(=O)C(C)OC | C#CC(=O)C(C)OC.F | 322 | +118
COC1CC(C(=O)F)=C1Cl | COC1=C(Cl)C(=C=O)C1.F | 313 | +135
C[C@H](O)[C@](C)(F)[C@H](O)CO | C/C(O)=C(\C)C(O)CO.F | 270 | +66